Ring closure (ring of 5), calculated (gas phase, no zero-point energy; closed-shell steps only)

barrier in kcal/mol
C=C(C(=O)CO)C(=S)CN → O=C(CO)C1=C([S-])C[NH2+]C1: 21.7 ± 0.7
C=C=NN(C)C(=C)N=C → C=[N+]=C1CC(=C)[N-]N1C: 37.8 ± 0.6
C=C(NC#CS)OCCl → SC1=[C-][NH+]=C(OCCl)C1: 36.0 ± 0.6
NCC(N)C=C=CN=O → NC1C=C(/C=N/[O-])[NH2+]C1: 13.9 ± 0.6
C=C(C)C/[O+]=C(/C)O → C[C+]1COC(C)(O)C1: 34.4 ± 0.3
C=CC(F)(Cl)ON → FC1(Cl)[CH-]C[NH2+]O1: 50.1 ± 0.5
C=C(S)OC1=C=CCCB1 → [SH+]=C1CC2=CCC[BH-]=C2O1: 9.6 ± 0.7
C=C(C)NC=S → C[C-]1CSC=[NH+]1: 42.6 ± 0.4